Dissociation, calculated reaction energy (electronic energies, gas phase; products in contact; closed-shell steps only; machine-learned potential)

(reaction energy; kJ/mol)
CCSC(ON)=C(C)C | CC[S+]=C=C(C)C.N[O-] | 255 ± 9
CONC(F)(Br)NCN | CON/C(F)=[NH+]/CN.[Br-] | -15 ± 3
CS/C(C)=C(/S)ONS | CS/C(C)=C(\[O-])S.N=[SH+] | -13 ± 9
CC[C@@H](O)[C@@](C)(Cl)NC | CCC(O)/C(C)=[NH+]/C.[Cl-] | 25 ± 3
CN[C@@H](Cl)[C@H](S)SS | C/[NH+]=C/C(S)SS.[Cl-] | 36 ± 2